[R]CC(=O)NCOC(C)=O: computed barriers for 7 substituents R (gas phase, no zero-point energy; closed-shell steps only; lowest routes found; ±0.8 kcal/mol)

R = 2-oxopropyl: CC(=O)CCC(=O)NCOC(C)=O → CC(=O)OCN=C=O.CCC(C)=O

barrier, kcal/mol
C=CCC(=O)NCOC(C)=O → C=CC.CC(=O)OCN=C=O: 61.1
CC(=O)NCOC(C)=O → C.CC(=O)OCN=C=O: 89.3
CC(=O)CCC(=O)NCOC(C)=O → CC(=O)OCN=C=O.CCC(C)=O: 90.0
CC(=O)OCNC(=O)CC(N)=O → CC(=O)OCN=C=O.CC(N)=O: 90.8
CC(=O)OCNC(=O)CN → CC(=O)OCN=C=O.CN: 92.9
CC(=O)OCNC(=O)COC(F)(F)F → CC(=O)OCN=C=O.COC(F)(F)F: 94.2
CC(=O)OCNC(=O)COS(C)(=O)=O → CC(=O)OCN=C=O.COS(C)(=O)=O: 96.2